Isomers, calculated energies in kcal/mol (gas phase, no zero-point energy; best shapes found)

Cc1cc(Br)oc1CCl  0.0
C/C(C=C=O)=C(\Br)CCl  14.1 ± 0.7
CC1=C[C]OC1(Br)CCl  50.3 ± 0.6

---

CCC(P)(C=O)C(C)=O  0.0
CC[C@@H]1P[C@]1(C)OC=O  1.2 ± 0.6
CC/C(P)=C(/C)OC=O  3.0 ± 0.6

---

CCC1(CS)CCP1  0.0
CC/P=C(/CC)CS  2.1 ± 0.6
PCCC1(CS)CC1  12.4 ± 0.6

---

C=C(C)OCOC=O  0.0
C=C1CC(O)OCO1  2.8 ± 0.3
C=C(CC=O)OCO  10.5 ± 0.4
C#CCC(O)OCO  28.3 ± 0.3

---

CN(C)C(N)CN  0.0
CN(C)C([NH3+])[CH-]N  67.8 ± 0.5
CN(C)[C-](N)C[NH3+]  76.0 ± 0.6

---

O=C/C(=C/Br)NO  0.0
O=C/C(=C\Br)NO  1.0 ± 0.5
ONC1=COC1Br  29.7 ± 0.5
O/N=C\[CH-]/[O+]=C/Br  51.2 ± 2.1